Calculated reaction energies (gas phase, electronic energies; relative to the pair in contact; products in contact; from a machine-learned potential)

O=CCF.[OH-]

| product | reaction energy (kcal/mol) | kind |
|---|---|---|
| O.O=[C-]CF | +4.8 ± 0.4 | hydrogen transfer between molecules |

C[S-].O=CCc1ccc(F)cc1

| product | reaction energy (kcal/mol) | kind |
|---|---|---|
| CS.[O-]/C=C\c1ccc(F)cc1 | -4.2 ± 0.8 | hydrogen transfer between molecules |
| C=C[O-].CSc1ccc(F)cc1 | +11.2 ± 0.8 | substitution at carbon |

CC(=O)P(C)C.C[S-]

| product | reaction energy (kcal/mol) | kind |
|---|---|---|
| C=C([O-])P(C)C.CS | +8.0 ± 0.6 | hydrogen transfer between molecules |
| C/P=C(/C)[O-].CSC | +3.4 ± 0.6 | substitution at carbon |
| C/P=C(\C)[O-].CSC | +7.8 ± 0.6 | substitution at carbon |

CSCC=O.C[S-]

| product | reaction energy (kcal/mol) | kind |
|---|---|---|
| CS.CS/C=C\[O-] | +1.1 ± 0.5 | hydrogen transfer between molecules |
| CSC.O=CC[S-] | -2.6 ± 0.5 | substitution at carbon |
| CSCC(O)C[S-] | -18.7 ± 0.5 | addition |